Calculated reactions, lowest barriers found (gas phase, electronic energies; reactants and products apart; closed-shell steps only; from a machine-learned potential)

**COC(N)(NO)C(S)=C=S**
* CO/C(N)=N/O.SC#CS, Ea = 122 ± 3 kJ/mol, reaction energy 76 ± 3 kJ/mol
* C=O.N/C(NO)=C(\S)C=S, Ea = 164 ± 3 kJ/mol, reaction energy -36 ± 3 kJ/mol  (loss of formaldehyde)
* COC(N)(NO)C(=S)C=S, Ea = 224 ± 9 kJ/mol, reaction energy 3 ± 3 kJ/mol  ([1,3] hydrogen shift)
* CO[C@@]1(N)NOC(=S)[C@@H]1S, Ea = 230 ± 3 kJ/mol, reaction energy -99 ± 3 kJ/mol
* COC(N)(O)NC(S)=C=S, Ea = 231 ± 3 kJ/mol, reaction energy -150 ± 3 kJ/mol

**C=C(N)C(=O)C(=C)CCl**
* C=C(CCl)C1(O)NC1=C, Ea = 254 ± 9 kJ/mol, reaction energy 154 ± 3 kJ/mol
* C=C(CCl)C(=O)C(C)=N, Ea = 300 ± 3 kJ/mol, reaction energy 2 ± 3 kJ/mol  ([1,3] hydrogen shift)
* C=C=N.CC(=C=O)CCl, Ea = 327 ± 3 kJ/mol, reaction energy 154 ± 3 kJ/mol

**C=C=NCN(OC)C(C)N**
* C#C[N-]C[NH+](OC)C(C)N, Ea = 231 ± 3 kJ/mol, reaction energy 212 ± 3 kJ/mol  ([1,5] hydrogen shift)
* C=C=N/C=N\C(C)N.CO, Ea = 252 ± 3 kJ/mol, reaction energy -83 ± 3 kJ/mol  (loss of methanol)
* C=C=N/C=N/C(C)N.CO, Ea = 263 ± 3 kJ/mol, reaction energy -71 ± 3 kJ/mol  (loss of methanol)

**C=C1CC(C)=CC1(C)SC**
* C=S.CC1=CC(C)=C(C)C1, Ea = 166 ± 3 kJ/mol, reaction energy 96 ± 3 kJ/mol
* C=C1CC(C)C=C1C.C=S, Ea = 176 ± 3 kJ/mol, reaction energy 107 ± 3 kJ/mol
* C=C1C[C@@]2(C)[C@@H]1[C@@]2(C)SC, Ea = 328 ± 3 kJ/mol, reaction energy 134 ± 3 kJ/mol

**NC1C=C1Br**
* Br.C#CC=N, Ea = 65 ± 2 kJ/mol, reaction energy -11 ± 2 kJ/mol  (loss of hydrogen bromide)
* N/C=C\[C]Br, Ea = 102 ± 2 kJ/mol, reaction energy 13 ± 1 kJ/mol  (ring opening)
* NC1(Br)C=C1, Ea = 276 ± 2 kJ/mol, reaction energy -24 ± 1 kJ/mol  ([1,3] shift of a group)

**O=C1CN=C(CCO)C1=O**
* C=C1NCC(=O)C1=O.C=O, Ea = 156 ± 3 kJ/mol, reaction energy 113 ± 3 kJ/mol  (loss of formaldehyde)
* O=C1CN=C2CCOC12O, Ea = 195 ± 3 kJ/mol, reaction energy 6 ± 3 kJ/mol
* C=CC1=NCC(=O)C1=O.O, Ea = 267 ± 3 kJ/mol, reaction energy 52 ± 3 kJ/mol  (loss of water)
* O=C1CN/C(=C/CO)C1=O, Ea = 313 ± 3 kJ/mol, reaction energy 33 ± 3 kJ/mol  ([1,3] hydrogen shift)
* O=CC/N=C1/CCOC1=O, Ea = 336 ± 3 kJ/mol, reaction energy -17 ± 3 kJ/mol
* O=C1C(O)=CN=C1CCO, Ea = 349 ± 3 kJ/mol, reaction energy 37 ± 3 kJ/mol  ([1,3] hydrogen shift)
* C=O.CC1=NCC(=O)C1=O, Ea = 401 ± 3 kJ/mol, reaction energy 83 ± 3 kJ/mol  (loss of formaldehyde)
* O=C1C=NC(CCO)=C1O, Ea = 407 ± 3 kJ/mol, reaction energy 33 ± 3 kJ/mol  ([1,5] hydrogen shift)

**CCC(O)NPC**
* CCC=O.CPN, Ea = 190 ± 2 kJ/mol, reaction energy 51 ± 2 kJ/mol
* CC[CH-][NH+]=[PH](C)O, Ea = 221 ± 2 kJ/mol, reaction energy 181 ± 2 kJ/mol  ([1,3] shift of a group)
* CC/C=[NH+]/[P-]C.O, Ea = 228 ± 2 kJ/mol, reaction energy 132 ± 2 kJ/mol  (loss of water)
* CC/C=N/PC.O, Ea = 240 ± 2 kJ/mol, reaction energy 59 ± 2 kJ/mol  (loss of water)
* C/C=C/O.CPN, Ea = 355 ± 2 kJ/mol, reaction energy 88 ± 2 kJ/mol
* CC.CP/N=C/O, Ea = 401 ± 2 kJ/mol, reaction energy 47 ± 2 kJ/mol  (loss of ethane)
* CC/C(O)=N/PC.[H][H], Ea = 406 ± 2 kJ/mol, reaction energy 88 ± 2 kJ/mol  (loss of hydrogen)
* CC.CP/N=C\O, Ea = 425 ± 2 kJ/mol, reaction energy 57 ± 2 kJ/mol  (loss of ethane)

**F[C@@H]1C[C@@H]1P.N=C1CCC1F**
* F[C@@H]1C[C@@H]1PN[C@@H]1CC[C@@H]1F, Ea = 281 ± 3 kJ/mol, reaction energy -116 ± 3 kJ/mol  (addition)